Computed reactions, easiest found (gas phase, no zero-point energy; relative to separate molecules; products apart, ions in contact; closed-shell steps only; machine-learned potential)

Reactant: CCN(N)[C@@H](O)[C@H](N)OCN
Product: CCN(N)C(O)C=N.NCO
Barrier: 2.44 ± 0.03 eV
Reaction energy: 0.53 ± 0.03 eV

Reactant: CCN(N)[C@@H](O)[C@H](N)OCN
Product: C=N.CCN(N)[C@@H](O)[C@H](N)O
Barrier: 2.50 ± 0.03 eV
Reaction energy: 0.63 ± 0.03 eV

Reactant: CCN(N)[C@@H](O)[C@H](N)OCN
Product: CCN(N)/C(O)=C/N.NCO
Barrier: 2.68 ± 0.03 eV
Reaction energy: 0.57 ± 0.03 eV

Reactant: CCN(N)[C@@H](O)[C@H](N)OCN
Product: CCN(N)[C-](O)C([NH3+])OCN
Barrier: 3.30 ± 0.03 eV
Reaction energy: 3.10 ± 0.03 eV

Reactant: CCN(N)[C@@H](O)[C@H](N)OCN
Product: CCNN.NCOC(N)C=O
Barrier: 3.40 ± 0.03 eV
Reaction energy: 0.71 ± 0.03 eV

Reactant: CC1C=CC(=C=C=C=S)N1C
Product: C=[N+]1/C(=C/C#C[S-])C=CC1C
Barrier: 1.58 ± 0.09 eV
Reaction energy: 0.14 ± 0.09 eV

Reactant: CC1C=CC(=C=C=C=S)N1C
Product: C/C=C\C=C(\C#CC#[S+])[N-]C
Barrier: 2.57 ± 0.09 eV
Reaction energy: 2.09 ± 0.09 eV

Reactant: CC1C=CC(=C=C=C=S)N1C
Product: C=NC(C)/C=C\C=C=C=C=S
Barrier: 3.21 ± 0.09 eV
Reaction energy: 0.64 ± 0.09 eV

Reactant: CCC(Br)(CN=C=O)NC
Product: CC/C(CN=C=O)=[NH+]/C.[Br-]
Barrier: 0.85 ± 0.03 eV
Reaction energy: 0.44 ± 0.03 eV

Reactant: CCC(Br)(CN=C=O)NC
Product: CCC1(Br)CN=C(O)N1C
Barrier: 2.35 ± 0.03 eV
Reaction energy: -0.11 ± 0.03 eV

Reactant: CCC(Br)(CN=C=O)NC
Product: C/C=C(\Br)NC.C=NC=O
Barrier: 3.52 ± 0.03 eV
Reaction energy: 2.17 ± 0.03 eV

Reactant: CCC(Br)(CN=C=O)NC
Product: CC/C(Br)=N/C.O=C1CN1
Barrier: 3.94 ± 0.03 eV
Reaction energy: 2.41 ± 0.03 eV

Reactant: CCC(Br)(CN=C=O)NC
Product: CC/C(Br)=N/C.CN=C=O
Barrier: 4.22 ± 0.03 eV
Reaction energy: 0.84 ± 0.03 eV

Reactant: CCC(Br)(CN=C=O)NC
Product: CCC1(Br)CNC(=O)CN1
Barrier: 4.40 ± 0.03 eV
Reaction energy: -0.49 ± 0.03 eV

Reactant: CC(C=S)CO.NC(S)CCBr
Product: CCCO.NC(CCBr)SC=S
Barrier: 2.75 ± 0.04 eV
Reaction energy: -0.04 ± 0.04 eV